Isomers by computed energy, kJ/mol (electronic energies, gas phase; best shapes found; ±3 kJ/mol)

| isomer | energy |
|---|---|
| [N-]=[N+]=NC(=O)c1ccc(C(N)=O)o1 | 0 |
| NC(=O)c1ccc(-c2nnno2)o1 | 62 |
| [N-]=[N+]=NC1C=C(C(N)=O)OC1=C=O | 199 |

| isomer | energy |
|---|---|
| C=Cc1ccc(F)o1 | 0 |
| C=CC=C=CC(=O)F | 46 |
| C=C=C=C/C=C(\O)F | 154 |
| FC1C=CC2(C=C2)O1 | 169 |
| FC1=CC2CC=C2O1 | 178 |
| FC12C=CC(=CC1)O2 | 278 |

| isomer | energy |
|---|---|
| [N-]=[N+]=NC(=O)c1ccco1 | 0 |
| c1coc(-c2nnno2)c1 | 61 |
| O=C1C([O-])=N[N+]2=NC=CC12 | 112 |
| [N-]=[N+]=NC1C=COC1=C=O | 196 |

| isomer | energy |
|---|---|
| C[C@@]12C[C@@H]1C(=S)CC2=C(N)N | 0 |
| C=C(C(=N)N)[C@]1(C)C[C@@H]1C=S | 44 |
| C[C@@]12C[C@@H]1C(=S)C/C2=C(/[NH-])[NH3+] | 183 |
| C[C@@]12C[C@@H]1C(=S)C/C2=C(\[NH-])[NH3+] | 185 |